Calculated start, saddle point and product (gas phase, no zero-point energy; ±1.3 kcal/mol)

Cc1nn(Cl)[nH]so1 → CC(=O)/N=N/Cl.N=S (retro-[4+2] cycloaddition)

Start (Å)
C 0.50 1.50 -1.18
C 0.26 0.44 -0.17
N -0.92 0.29 0.32
N -1.13 -0.69 1.31
Cl -2.81 -1.18 1.14
N -0.35 -1.89 1.05
S 1.23 -1.51 1.24
O 1.39 -0.27 0.09
H 0.83 1.05 -2.12
H 1.29 2.16 -0.83
H -0.41 2.06 -1.34
H -0.59 -2.27 0.14

Saddle point (Å), 21 kcal/mol above the start
C 0.50 1.53 -1.18
C 0.30 0.55 -0.07
N -1.02 0.20 0.17
N -1.22 -0.37 1.27
Cl -2.91 -0.84 1.39
N -0.17 -2.35 0.91
S 1.29 -1.89 1.11
O 1.29 0.05 0.50
H 0.69 0.98 -2.11
H 1.37 2.14 -0.97
H -0.38 2.14 -1.31
H -0.45 -2.45 -0.07

Product (Å), 5 kcal/mol from the start
C 0.54 1.88 -1.02
C 0.61 0.68 -0.14
N -0.59 -0.17 -0.24
N -1.47 0.19 0.51
Cl -2.91 -0.91 0.41
N -0.24 -3.06 1.54
S 1.20 -2.78 0.98
O 1.51 0.32 0.54
H 0.26 1.59 -2.03
H 1.51 2.39 -1.03
H -0.23 2.55 -0.64
H -0.92 -2.99 0.78

Changing bonds at start, saddle and product (Å; atoms numbered as listed): N4–N6 1.45, 2.27, 3.62; S7–O8 1.70, 2.03, 3.15